Easiest computed reactions found for O=C=CC=O, by partner (electronic energies, gas phase; reactants and products apart)

- phosphine → O=C/C=C\OP (barrier 31 ± 1 kcal/mol, reaction energy -15 ± 1 kcal/mol)
- isoprene → CC1=CCO/C(=C\C=O)C1 (barrier 20 ± 1 kcal/mol, reaction energy -24 ± 1 kcal/mol)
- ozone → O=CC1OOOC1=O (barrier 10 ± 1 kcal/mol, reaction energy -58 ± 1 kcal/mol)
- vinyl alcohol → O=C/C=C(\O)CC=O (barrier 12 ± 1 kcal/mol, reaction energy -32 ± 1 kcal/mol)
- aniline → N[C@]12C=C[C@H](C=C1)C(=O)[C@@H]2C=O (barrier 30 ± 1 kcal/mol, reaction energy 4 ± 1 kcal/mol)
- methylborane → BC(C=O)C(C)=O (barrier 15 ± 1 kcal/mol, reaction energy -22 ± 1 kcal/mol)
- formonitrile oxide → O=C=CC1OC=NO1 (barrier 18 ± 1 kcal/mol, reaction energy -29 ± 1 kcal/mol)
- phosphaethene → O=C=CC(=O)CP (barrier 22 ± 1 kcal/mol, reaction energy -30 ± 1 kcal/mol)
- pyrrole → O=C(/C=C\O)C1C=CC=N1 (barrier 11 ± 1 kcal/mol, reaction energy -11 ± 1 kcal/mol)
- imidazole → O=C=C=CO.c1c[nH]cn1 (barrier 20 ± 1 kcal/mol, reaction energy 18 ± 1 kcal/mol)
- 2-methoxybutadiene → COC1=CCC(=O)C(C=O)C1 (barrier 28 ± 2 kcal/mol, reaction energy -40 ± 1 kcal/mol)
- phenol → O=C1C=CO[C@@]2(O)C=CC=C[C@@H]12 (barrier 26 ± 1 kcal/mol, reaction energy -1 ± 1 kcal/mol)
- acetic acid → CC(=O)OC(=O)CC=O (barrier 12 ± 1 kcal/mol, reaction energy -18 ± 1 kcal/mol)